Isomers by computed energy, kcal/mol (electronic energies, gas phase; best shapes found; ±0.6 kcal/mol)

isomer,energy
ClC1CCOC2=C1CCC2,0
C=C[C@H](Cl)[C@H]1CCCC1=O,4
C[C@H]1OC2=C(CCC2)[C@H]1Cl,5
C[C@@H]1OC2=CCC[C@@H]2[C@H]1Cl,6
O[C@@]12CC=C(Cl)[C@H]1CCC2,9
C=CC(Cl)C1=C(O)CCC1,15
C=C/C(Cl)=C/CCCC=O,22
Cl/C=C\COC1=CCCC1,26
C=C[C@]1(Cl)[C@H]2CCC[C@]21O,26
C=CC(Cl)CCCC=C=O,26

isomer,energy
FC1=CCCC1=S,0
FC1=CCC=C1S,4
FC1=C(S)CC=C1,5
C=C/C(F)=C1\CS1,29
C/C=C\C(F)=C=S,32

isomer,energy
N=C(S)C(=O)F,0
N=C(O)C(F)=S,9
N=C1SC1(O)F,29
OC1(F)N=C1S,35
OC1(F)NC1=S,36

isomer,energy
CN(N)C(Cl)CN(C)[Si](F)=S,0
CN(N)[C@]1(Cl)CN(C)[Si@]1(F)S,1
C=NC[C@@](Cl)(N(C)N)[Si@@H](F)S,27

isomer,energy
CC1(C)C(=S)CNC1S,0
C[C@]12C[C@@]1(S)CN[C@H]2S,9
C[C@]12C[C@@]1(S)C[NH2+][C@H]2[S-],28

isomer,energy
CCCOC(OCC)C(C)=O,0
CCCO/C(OCC)=C(/C)O,9
CCCO[C@]1(C)O[C@H]1OCC,17